Calculated reaction path (electronic energies, gas phase; machine-learned potential, ±1.4 kcal/mol)

CCC=C=COF → CC/C=C(/F)C=O ([1,3] shift of a group)

14
reactant, positions in Å
C -1.05 -0.39 1.38
C 0.31 0.26 1.57
C 1.00 0.64 0.29
C 0.52 0.43 -0.90
C -0.05 0.19 -2.06
O 0.05 -1.07 -2.59
F 0.69 -0.87 -3.92
H -1.74 0.28 0.87
H -0.97 -1.30 0.78
H -1.49 -0.65 2.34
H 0.97 -0.42 2.12
H 0.22 1.15 2.19
H 1.97 1.12 0.37
H -0.67 0.89 -2.61

14
transition state, 18 kcal/mol above the reactant
C -1.06 -0.43 1.33
C 0.30 0.22 1.53
C 0.99 0.59 0.23
C 0.48 0.41 -0.94
C -0.23 0.07 -2.10
O -0.29 -1.12 -2.45
F 1.36 -0.28 -3.44
H -1.75 0.25 0.83
H -0.98 -1.33 0.73
H -1.49 -0.70 2.30
H 0.97 -0.45 2.06
H 0.22 1.13 2.13
H 1.98 1.03 0.29
H -0.72 0.86 -2.66

14
product, -99 kcal/mol relative to the reactant
C -1.33 0.03 1.28
C 0.18 -0.10 1.10
C 0.69 0.80 0.02
C 0.80 0.47 -1.27
C 0.49 -0.81 -1.93
O -0.04 -1.75 -1.38
F 1.25 1.39 -2.16
H -1.62 1.07 1.47
H -1.84 -0.31 0.38
H -1.67 -0.57 2.12
H 0.43 -1.13 0.88
H 0.68 0.18 2.03
H 0.96 1.82 0.28
H 0.79 -0.84 -2.99

Bond lengths, start to saddle to product (Å; atoms in order): O6–F7 1.48, 2.10, 3.48; C4–F7 3.29, 2.74, 1.35


C=C1[C@H](O)CO[C@]1(C)OP → C[C@]12OC[C@@H](O)[C@@]1(C)PO2

21
reactant, positions in Å
C -1.42 0.60 1.20
C -0.30 0.61 0.48
C 0.39 1.84 -0.08
O -0.39 2.60 -0.97
C 1.66 1.24 -0.71
O 1.81 -0.05 -0.10
C 0.53 -0.58 0.08
C 0.62 -1.74 1.03
O 0.11 -1.00 -1.25
P -1.30 -1.73 -1.63
H -1.94 1.52 1.42
H -1.85 -0.32 1.56
H 0.65 2.52 0.73
H -0.70 2.02 -1.67
H 2.56 1.80 -0.51
H 1.52 1.14 -1.79
H 1.04 -1.39 1.97
H 1.25 -2.51 0.60
H -0.37 -2.15 1.23
H -1.37 -2.77 -0.67
H -2.23 -0.94 -0.91

21
transition state, 40 kcal/mol above the reactant
C -1.62 0.31 0.87
C -0.21 0.52 0.62
C 0.29 1.71 -0.16
O -0.67 2.33 -1.00
C 1.48 1.11 -0.93
O 1.83 -0.08 -0.23
C 0.67 -0.62 0.31
C 1.01 -1.60 1.40
O 0.01 -1.47 -0.74
P -1.14 -1.09 -1.82
H -2.17 1.22 1.10
H -1.82 -0.47 1.60
H 0.62 2.50 0.51
H -1.02 1.66 -1.61
H 2.35 1.75 -0.97
H 1.16 0.87 -1.95
H 1.57 -1.09 2.18
H 1.62 -2.39 0.97
H 0.11 -2.03 1.81
H -1.76 -2.36 -1.83
H -2.06 -0.09 -0.11

21
product, -14 kcal/mol relative to the reactant
C -1.46 0.57 1.19
C -0.59 0.20 0.01
C 0.25 1.36 -0.52
O -0.38 2.22 -1.44
C 1.51 0.67 -1.03
O 1.72 -0.40 -0.12
C 0.47 -0.94 0.19
C 0.57 -1.69 1.48
O 0.00 -1.81 -0.87
P -1.36 -0.92 -1.26
H -2.14 1.37 0.90
H -0.85 0.94 2.02
H 0.51 2.00 0.33
H -0.57 1.71 -2.23
H 2.39 1.31 -1.01
H 1.36 0.30 -2.05
H 0.89 -1.03 2.28
H 1.30 -2.49 1.35
H -0.39 -2.14 1.73
H -0.91 -0.26 -2.45
H -2.06 -0.27 1.55

Changing bonds at start, saddle and product (Å; atoms numbered as listed): P10–H21 1.42, 2.18, 2.97; C1–H21 2.73, 1.15, 1.09; C2–P10 3.31, 3.06, 1.86